Isomers, calculated energies in kcal/mol (gas phase, no zero-point energy; best shapes found; ±0.6 kcal/mol)

isomer,energy
C[C@@H]1CC(=O)[C@H]([C@H](O)Cl)C1,0.0
C[C@@H]1CC(=O)[C@H](O)[C@H](Cl)C1,3.3
C[C@@H]1CC(O)=C([C@H](O)Cl)C1,10.7
C[C@@H]1C=C(O)[C@H]([C@H](O)Cl)C1,12.7
C[C@H]1C[C@H]2[C@@H](Cl)O[C@@]2(O)C1,19.4
C=CC[C@H](C(=C)O)[C@H](O)Cl,35.6

---

isomer,energy
C/C=C\SC(=O)CC,0.0
C=C[C@@H]1S[C@]1(O)CC,16.2
C=C[C@@]1(O)S[C@H]1CC,16.9
C/C=C\S/C(O)=C\C,19.3
C/C=C([O-])\[S+]=C/CC,42.1

---

isomer,energy
CCN(C)COC(C)=O,0.0
CC1OCCN(C)CO1,18.7
C=CN(C)COC(C)O,24.5
C=COCN(C)CCO,36.8
CC1O[CH-]C[NH+](C)CO1,86.8

---

isomer,energy
C=CC(C)([SiH3])CC,0.0
C[C@@H]1CC[C@]1(C)[SiH3],1.8
CCCCC(C)=[SiH2],17.4